Easiest reactions found, calculated (electronic energies, gas phase; reactants and products apart; closed-shell steps only)

C=C=C1CN1N.CN1CNC1=N
  C=C[C-]1C[N+]1=N.CN1CNC1=N   Ea = 1.83 ± 0.04 eV; reaction energy 0.06 ± 0.04 eV


C=C(C)C(=C)/C(=C/Cl)COC
  C=C(C)C(=C)C(=C)CCl.C=O   Ea = 2.22 ± 0.03 eV; reaction energy 0.37 ± 0.03 eV


COC(N)=S.N=C=C1ONS1
  COC(=N)S.N=C=C1ONS1   Ea = 1.74 ± 0.04 eV; reaction energy 0.54 ± 0.03 eV


C/C(=C/C(C)S)OCC(=O)O
  C=C(O)O[C@H](C(C)=O)[C@@H](C)S   Ea = 1.99 ± 0.03 eV; reaction energy 0.37 ± 0.03 eV
  C[C@H]1S[C@H]1[C@H](C)OCC(=O)O   Ea = 2.78 ± 0.03 eV; reaction energy -0.08 ± 0.03 eV
  CO/C(C)=C\C(C)S.O=C=O   Ea = 3.44 ± 0.03 eV; reaction energy -0.29 ± 0.03 eV


CC/C(N)=C1\CSCO1
  C=C([O-])C(=[NH2+])CC.C=S   Ea = 1.74 ± 0.03 eV; reaction energy 1.86 ± 0.03 eV
  C=[S+]C/C([O-])=C(/N)CC   Ea = 1.90 ± 0.09 eV; reaction energy 1.50 ± 0.09 eV
  C=C(OC=S)C(N)CC   Ea = 2.56 ± 0.03 eV; reaction energy 0.47 ± 0.03 eV
  NC1(C2CSCO2)CC1   Ea = 3.50 ± 0.09 eV; reaction energy 0.45 ± 0.03 eV


C=NC1(C)CCN1N
  C/N=C(\C)CCN=N   Ea = 1.86 ± 0.02 eV; reaction energy -0.34 ± 0.02 eV
  C=C.C=N/C(C)=N\N   Ea = 2.24 ± 0.09 eV; reaction energy 0.45 ± 0.02 eV
  CC12CCN1NCN2   Ea = 2.35 ± 0.02 eV; reaction energy -0.53 ± 0.02 eV
  C=NC1(C)CC=N1.N   Ea = 3.09 ± 0.02 eV; reaction energy -0.27 ± 0.02 eV


CC(C)C(O)C(=O)COc1ccccc1
  CCC.O=CC(=O)COc1ccccc1   Ea = 4.05 ± 0.03 eV; reaction energy 0.97 ± 0.03 eV


CC(=O)NC(O)C(=O)CC(C)C
  C/C([O-])=N/C([OH2+])C(=O)CC(C)C   Ea = 2.28 ± 0.04 eV; reaction energy 2.13 ± 0.04 eV
  CC(=O)/N=C/C(=O)CC(C)C.O   Ea = 2.33 ± 0.04 eV; reaction energy 1.14 ± 0.04 eV
  CC1=[NH+][C-](O)C(O)(CC(C)C)O1   Ea = 3.32 ± 0.04 eV; reaction energy 2.54 ± 0.04 eV
  C.C/C=C/C(=O)C(O)NC(C)=O   Ea = 4.17 ± 0.04 eV; reaction energy 0.83 ± 0.04 eV